Computed reactions and barriers (gas phase, electronic energies; relative to separate molecules)

CB(O)[CH2:3]Br.CC1[C:1]2=C[P:2]12 → CB(O)[C@@H:3](Br)[C@@H:1]1C=[P:2][C@H]1C (two become one): broken C1-P2, C3-H4; formed C1-C3, C1-H4; barrier 74 ± 9 kJ/mol, ΔE = -259 ± 3 kJ/mol

CC1[C:1]2=[CH:2][P:3]12.O[B:5](CBr)[CH3:4] → CC([C:1]#[CH:2])[P:3]([CH3:4])[B:5](O)CBr (two become one): broken C1-P3, C2-P3, C4-B5; formed P3-C4, P3-B5; barrier 86 ± 3 kJ/mol, ΔE = -197 ± 3 kJ/mol